Isomers by computed energy, kJ/mol (gas phase, electronic energies; best shapes found; ±2 kJ/mol)

isomer,energy
N/C(C=S)=C\C=O,0
NC(=C=CO)C=S,114
N[C]/C(C=O)=C\S,143
NC1=C(C=O)C1S,152
N[C@]12S[C@H]1[C@@H]2C=O,154
N=C1/C(=C\O)C1S,190
NC1=CC/1=C\OS,313